Calculated reaction path (gas phase, no zero-point energy; from a machine-learned potential, ±0.02 eV)

C=C/C(Cl)=C/NP → PNC1CC=C1Cl (ring closure (ring of 4))

Reactant (Å):
C 2.57 0.15 -0.02
C 1.73 0.38 -1.04
C 0.29 0.59 -0.89
Cl -0.43 1.73 -1.98
C -0.49 -0.03 0.01
N -1.83 0.20 0.20
P -2.89 -0.72 1.16
H 2.23 0.18 1.00
H 3.61 -0.06 -0.21
H 2.11 0.40 -2.05
H -0.05 -0.79 0.65
H -2.24 0.92 -0.38
H -2.52 -2.03 0.77
H -2.13 -0.78 2.36

Transition state (Å), 1.59 eV above it:
C 1.79 0.31 0.19
C 1.62 0.55 -1.21
C 0.26 0.49 -1.37
Cl -0.73 1.21 -2.59
C -0.26 -0.18 -0.22
N -1.43 0.21 0.39
P -2.32 -0.69 1.54
H 1.40 1.04 0.88
H 2.60 -0.30 0.58
H 2.38 0.62 -1.97
H 0.00 -1.21 -0.07
H -1.74 1.15 0.21
H -2.35 -1.94 0.86
H -1.26 -1.10 2.39

Product (Å), at +0.51 eV:
C 1.26 0.08 0.17
C 1.48 0.72 -1.19
C 0.23 0.44 -1.59
Cl -0.65 0.75 -3.03
C -0.19 -0.28 -0.34
N -1.33 0.25 0.35
P -1.87 -0.41 1.82
H 1.25 0.77 1.01
H 1.90 -0.77 0.40
H 2.33 1.19 -1.66
H -0.33 -1.35 -0.47
H -1.39 1.26 0.32
H -2.09 -1.73 1.37
H -0.65 -0.76 2.46

Bond lengths, start to saddle to product (Å; atoms in order): C1–C5 3.06, 2.14, 1.58